Easiest reactions found, calculated (gas phase, no zero-point energy; products apart; from a machine-learned potential)

Start: CC1CCC(Cl)=C=N1
* C=C(Cl)C#N.C=CC, barrier 0.89 ± 0.02 eV, energy change -0.50 ± 0.03 eV
* C[C@H]1CC[C@]1(Cl)C#N, barrier 1.13 ± 0.09 eV, energy change -1.59 ± 0.03 eV
* C/C=N/C#CCl.C=C, barrier 2.21 ± 0.03 eV, energy change 1.32 ± 0.02 eV
* CC1(Cl)[C]N=CCC1, barrier 3.18 ± 0.02 eV, energy change 0.41 ± 0.02 eV
* CC1=NC#CCC1.Cl, barrier 3.29 ± 0.03 eV, energy change 1.58 ± 0.02 eV


Start: N=C1SC1F
* FC=S.[C-]#[NH+], barrier 1.51 ± 0.02 eV, energy change 0.69 ± 0.02 eV
* N=C(F)C=S, barrier 1.72 ± 0.02 eV, energy change -0.58 ± 0.02 eV
* N#CC(F)S, barrier 2.31 ± 0.02 eV, energy change -0.68 ± 0.02 eV
* N=CC(F)=S, barrier 2.47 ± 0.02 eV, energy change -0.49 ± 0.02 eV
* N=C=C(F)S, barrier 2.48 ± 0.02 eV, energy change 0.48 ± 0.02 eV


Start: CC(C)P(C)C=S
* C/P=C/S.C=CC, barrier 1.95 ± 0.02 eV, energy change 1.25 ± 0.02 eV
* C=S.CP=C(C)C, barrier 2.41 ± 0.02 eV, energy change 1.35 ± 0.02 eV
* C=PC(C)C.C=S, barrier 3.05 ± 0.09 eV, energy change 1.56 ± 0.02 eV
* C[C@H]1C[C@H](S)P1C, barrier 3.06 ± 0.02 eV, energy change 0.03 ± 0.02 eV